Isomers, calculated energies in kcal/mol (gas phase, no zero-point energy; best shapes found)

O=C(O)CBS < C=C(O)OBS < OC(O)=CBS < OC1(S)CBO1 < OC1(O)CBS1
0.0, 3.8 ± 0.4, 16.1 ± 0.4, 21.8 ± 0.4, 26.2 ± 0.4

---

CC1(F)CCNN1S < C[C@@H]1[C@H](F)CNN1S < CC1(F)CC[NH2+]N1[S-] < C=C(F)CCNNS
0.0, 8.5 ± 0.6, 19.4 ± 0.6, 22.3 ± 0.6

---

CC1(O)CC=NO1 < CC(=O)C/C=N/O < CC(=O)CCN=O < C/C(O)=C/CN=O < CC1=CCN(O)O1 < C/C([O-])=C/C[NH+]=O
0.0, 6.8 ± 0.5, 20.4 ± 0.5, 29.6 ± 0.5, 43.7 ± 0.5, 49.7 ± 0.5

---

CC1COCC12CC2 < C=C(C)C1(CO)CC1 < CC1(C)OCC12CC2 < CC1(C)C(O)C12CC2
0.0, 4.6 ± 0.3, 11.9 ± 0.4, 18.7 ± 0.3

---

CC[C@@H]1CCC(=N)[C@H]1C=O < CC[C@@H]1CC=C2NOC[C@H]21 < CC[C@@H]1C[C@@H]2[C@@H]3[C@H]1CON32
0.0, 45.9 ± 0.7, 51.1 ± 0.7

---

C=CC(=O)C(=N)O < C=C=C(O)C(N)=O < C=C=C(O)C(=N)O < C#C/C(O)=C(\N)O < C=CC1(O)OC1=N
0.0, 12.8 ± 0.5, 24.0 ± 0.5, 32.5 ± 0.5, 32.6 ± 0.5

---

C=CC(=C)/C(=C/CCl)CCl < ClCC/C(CCl)=C1\C=CC1 < ClC/C=C(\CCl)[C@]12C[C@H]1C2
0.0, 6.2 ± 0.7, 22.9 ± 0.7

---

O/N=C(/COC(F)(F)F)c1ccc(C(F)(F)F)cc1 < O=NC(COC(F)(F)F)c1ccc(C(F)(F)F)cc1 < O=N/C(COC(F)(F)F)=C1\C=CC(C(F)(F)F)=CC1
0.0, 16.7 ± 1.3, 39.8 ± 2.4

---

CC(C)N(C)C1=NSCO1 < CC(C)N(C)/C=N/SC=O < CC(C)/N=C1\OCSN1C < CC(C)N(C)C1N=[S+][CH-]O1
0.0, 2.2 ± 0.7, 5.8 ± 0.7, 36.8 ± 0.7

---

C=CN(O)C(=C)C/C=C/C < C=C[C@@H]1C[C@@]1(C)/[N+]([O-])=C/C < C=C[C@@H]1C[C@@]1(C)N(O)C=C
0.0, 1.8 ± 0.7, 7.4 ± 0.7